Isomers by computed energy, kcal/mol (electronic energies, gas phase; best shapes found; machine-learned potential)

isomer,energy
C=C1CC(OC)C(C)=C1F,0.0
CO/C=C(\C)C(F)=C1CC1,34.6 ± 0.7
COC1C(C)=C(F)C12CC2,35.6 ± 0.7
COC/C(C)=C(\F)C1=CC1,53.3 ± 0.7

isomer,energy
C=NCCC(=O)C#N,0.0
CC/N=C\N=C=C=O,40.9 ± 0.6
O=C=C=NCN1CC1,60.9 ± 0.6
C=[N+]1C[N-]C(=C=O)C1,62.1 ± 2.1
[O-]C#CNC=[N+]1CC1,62.8 ± 0.6

isomer,energy
C=C(B(O)O)C(C)(C)C,0.0
CC(C)(C)/C=C\B(O)O,1.7 ± 0.6
C=CC(C)(C)CB(O)O,1.9 ± 0.6
CC(C)(C)CC1OB1O,31.7 ± 0.6

isomer,energy
C/N=C(/SC)C1=COC1,0.0
C/N=C(/SC)C1=CCO1,2.2 ± 0.6
C=N[C@@]1(SC)[C@@H]2CO[C@@H]21,17.7 ± 0.6